Computed reactions and their energies (gas phase, no zero-point energy; ±0.7 kcal/mol)

product, reaction energy (kcal/mol)

From S[C@H]1N[C@@H]1c1ccccc1
NC(C=S)c1ccccc1	-9.1
S=CNCc1ccccc1	-22.4
SC/N=C/c1ccccc1	-12.3